[1,4] hydrogen shift: 6 computed examples (gas phase, no zero-point energy; machine-learned potential)

(reaction energy; kcal/mol)
- C/C(C=S)=C1\CC(C)N1S → C[C@H]1CC([C@H](C)C=S)=[N+]1[S-]: 3.5 ± 0.7
- C#C/C(CC)=C(\NS)S[SiH3] → C#CC(CC)/C(=[NH+]\[S-])S[SiH3]: 4.1 ± 0.7
- N=C=CNN → N=C[CH-][NH+]=N: -6.1 ± 0.3
- BC1CCN=C1C → [BH3-]C1CC=[N+]=C1C: 19.3 ± 0.5
- CC=C=C(Br)OC → C=[O+][C-](Br)/C=C/C: 23.5 ± 2.1
- CC1C=N/C1=C\N → CC1C=[NH+][C-]1C=N: 29.0 ± 0.5